Computed reactant, transition state and product (electronic energies, gas phase; ±0.5 kcal/mol)

[NH2+]=CC(=O)O → N=CC(O)=[OH+] ([1,4] hydrogen shift)

9
reactant, positions in Å
C 0.288 0.446 -0.482
N 1.414 -0.142 -0.543
C -0.709 -0.171 0.481
O -0.393 -1.140 1.106
O -1.834 0.502 0.473
H 0.080 1.322 -1.083
H 2.164 0.173 -1.148
H 1.551 -0.964 0.050
H -2.468 0.104 1.091

9
transition state, 18 kcal/mol above the reactant
C 0.349 0.558 -0.600
N 1.401 -0.139 -0.538
C -0.629 -0.078 0.369
O -0.157 -1.068 0.939
O -1.795 0.425 0.516
H 0.139 1.433 -1.200
H 2.216 0.083 -1.100
H 0.899 -1.015 0.398
H -2.329 -0.069 1.163

9
product, 14 kcal/mol relative to the reactant
C 0.387 0.553 -0.615
N 1.488 -0.068 -0.637
C -0.569 -0.076 0.339
O -0.203 -1.099 0.984
O -1.726 0.425 0.485
H 0.077 1.432 -1.170
H 2.184 0.317 -1.272
H 0.728 -1.296 0.702
H -2.275 -0.059 1.130

Bond lengths, start to saddle to product (Å; atoms in order): N2–H8 1.02, 1.38, 1.97; O4–H8 2.22, 1.19, 0.99